Loss of water, calculated barrier and reaction energy (electronic energies, gas phase; products apart; closed-shell steps only)

barrier, reaction energy in kcal/mol
C[C@H](O)[C@@H]1CC1=C=N>>C/C=C1\CC1=C=N.O  78.3 ± 0.6  21.8 ± 0.6
OCO[C@H](O)C(=S)[C@H](S)NO>>N=C(S)C(=S)C(O)OCO.O  67.6 ± 0.8  -26.2 ± 0.8
CC[C@H](CF)[C@H](C)O>>C=CC(CC)CF.O  70.8 ± 0.6  15.3 ± 0.6
C[C@H]1[C@@H](C)CCC[C@H]1O>>C[C@H]1CCC=C[C@H]1C.O  71.4 ± 0.4  12.7 ± 0.4
CCCC1=NCC1O>>CCCC1=NC=C1.O  90.1 ± 0.6  45.5 ± 0.6
C/C=C(/C)C(C)(O)P>>C/C=C(/C)C(C)=P.O  51.3 ± 0.6  6.0 ± 0.6
CC[Si@]1(C)[C@@H](C)C1(O)O>>CC[Si]1(C)C(C)=C1O.O  65.9 ± 0.7  9.8 ± 0.6
C=C(CO)C(C)C(=N)O>>C=C(CO)C(C)C#N.O  63.2 ± 0.6  9.1 ± 0.6
OC1NN=C(Cl)N1>>Clc1nc[nH]n1.O  37.3 ± 0.5  -12.7 ± 0.5
CC1(O)CCOC/C1=C\F>>C=C1CCOC/C1=C\F.O  72.6 ± 0.7  14.4 ± 0.7